Reactions found by calculation (gas phase, no zero-point energy; reactants and products apart; ±0.8 kcal/mol)

C/[CH:1]=C(/CBr)[SH:2].CN1C[C:3](Cl)=[N:4]1 → CN1C[C@@H:3](Cl)[N:4]1[C@H:1](C)C(CBr)=[S:2] (addition): broken S2-H5; formed C1-N4, H5-C3; energy change -16.2 kcal/mol, activation energy 22.4 kcal/mol

C/[CH:1]=C(/CBr)[SH:2].CN1C[C:3](Cl)=[N:4]1 → CN1C[C@@:3](Cl)([C@@H:1](C)C(CBr)=[S:2])[NH:4]1 (addition): broken S2-H5; formed C1-C3, H5-N4; energy change -18.2 kcal/mol, activation energy 23.3 kcal/mol

C/[CH:1]=C(/CBr)[SH:2].CN1C[C:3](Cl)=[N:4]1 → CN1C[C@H:3](Cl)[N:4]1[C@H:1](C)C(CBr)=[S:2] (addition): broken S2-H5; formed C1-N4, H5-C3; energy change -15.3 kcal/mol, activation energy 28.1 kcal/mol


NC[C:1](CCF)([OH:2])[OH:3] → NC[C:1](CCF)=[O:3].[OH2:2] (loss of water): broken C1-O2, O3-H4; formed O2-H4; energy change 11.2 kcal/mol, activation energy 47.4 kcal/mol

NCC(O)(O)[CH2:1][CH2:2][F:3] → NCC(O)(O)[CH:1]=[CH2:2].[FH:3] (loss of hydrogen fluoride): broken C1-H4, C2-F3; formed F3-H4; energy change 13.2 kcal/mol, activation energy 61.2 kcal/mol

N[CH2:3][C:1](O)(CCF)[OH:2] → N/[CH:3]=[C:1](\O)CCF.[OH2:2] (loss of water): broken C1-O2, C3-H4; formed O2-H4; energy change 16.9 kcal/mol, activation energy 63.0 kcal/mol

NC[C:1](O)([OH:2])[CH2:3]CF → NC/[C:1](O)=[CH:3]/CF.[OH2:2] (loss of water): broken C1-O2, C3-H4; formed O2-H4; energy change 19.3 kcal/mol, activation energy 66.6 kcal/mol

NC[C:1](O)([OH:2])[CH2:3]CF → FC[CH3:3].NC[C:1](O)=[O:2] (fragmentation): broken C1-C3, O2-H4; formed C3-H4; energy change 1.1 kcal/mol, activation energy 81.8 kcal/mol


O[C:1](Cc1ccc(C(F)(F)F)cc1)([OH:2])[F:3] → O[C:1](Cc1ccc(C(F)(F)F)cc1)=[O:2].[FH:3] (loss of hydrogen fluoride): broken C1-F3, O2-H4; formed F3-H4; energy change 1.4 kcal/mol, activation energy 33.9 kcal/mol

FC(F)(F)c1ccc(C[C:1](F)([OH:2])[OH:3])cc1 → FC(F)(F)c1ccc(C[C:1](F)=[O:2])cc1.[OH2:3] (loss of water): broken C1-O3, O2-H4; formed O3-H4; energy change 7.7 kcal/mol, activation energy 49.1 kcal/mol

O[C:1](F)([OH:2])[CH2:3]c1ccc(C(F)(F)F)cc1 → FC(F)(F)c1ccc([CH3:3])cc1.O[C:1](F)=[O:2] (fragmentation): broken C1-C3, O2-H4; formed C3-H4; energy change 5.1 kcal/mol, activation energy 82.4 kcal/mol

OC(F)(Cc1ccc(C(F)(F)F)[cH:3][cH:2]1)[OH:1] → O[C@@]1(F)CC2=CC=C(C(F)(F)F)[CH2:3][C@@H:2]2[O:1]1 (rearrangement): broken O1-H4; formed O1-C2, C3-H4; energy change 24.9 kcal/mol, activation energy 83.8 kcal/mol